Calculated reaction path (gas phase, electronic energies; ±0.03 eV)

CC1(F)CN2ON2S1 → CC1(F)C[N+]([O-])=NS1 (ring opening)

Start (Å)
C 1.135 0.956 -0.561
C 0.098 0.534 0.446
F 0.443 1.096 1.667
C -0.052 -0.976 0.644
N -1.234 -1.531 -0.013
O -1.230 -1.089 -1.408
N -2.145 -0.504 -0.413
S -1.593 1.070 0.042
H 2.116 0.620 -0.227
H 1.146 2.040 -0.659
H 0.906 0.512 -1.526
H -0.172 -1.170 1.709
H 0.809 -1.526 0.270

Saddle point (Å), 0.66 eV above the start
C 1.102 1.012 -0.546
C 0.113 0.537 0.484
F 0.458 1.057 1.715
C -0.056 -0.976 0.621
N -1.231 -1.405 -0.127
O -0.996 -1.463 -1.515
N -2.172 -0.438 -0.291
S -1.604 1.071 0.088
H 2.101 0.704 -0.241
H 1.078 2.097 -0.633
H 0.855 0.563 -1.505
H -0.222 -1.197 1.674
H 0.798 -1.531 0.244

Product (Å), -1.97 eV from the start
C 1.206 1.354 -0.084
C 0.044 0.502 0.363
F -0.010 0.540 1.751
C 0.080 -0.943 -0.060
N -1.334 -1.400 -0.204
O -1.560 -2.618 -0.203
N -2.227 -0.502 -0.359
S -1.544 1.058 -0.314
H 2.120 0.986 0.380
H 1.049 2.382 0.234
H 1.310 1.326 -1.165
H 0.558 -1.585 0.671
H 0.534 -1.067 -1.040

Bond lengths, start to saddle to product (Å; atoms in order): O6–N7 1.47, 1.98, 2.22


C=CO/C(N)=C(\NC)N(C)C → CC=O.CNC(=C=N)N(C)C (loss of acetaldehyde)

Start (Å)
C 3.418 0.636 -2.183
C 2.181 0.580 -1.697
O 1.889 0.911 -0.406
C 0.518 1.093 -0.147
N -0.073 2.297 -0.572
C -0.100 0.150 0.597
N 0.633 -0.888 1.191
C 0.317 -2.227 0.701
N -1.460 0.178 0.876
C -2.430 0.304 -0.185
C -1.967 -0.432 2.082
H 4.245 0.977 -1.579
H 3.599 0.325 -3.198
H 1.334 0.239 -2.283
H -0.017 2.412 -1.576
H 0.390 3.093 -0.152
H 1.619 -0.694 1.096
H 0.886 -2.959 1.270
H 0.543 -2.351 -0.363
H -0.741 -2.431 0.848
H -3.263 0.927 0.142
H -2.832 -0.677 -0.475
H -1.978 0.776 -1.049
H -2.791 0.170 2.469
H -1.183 -0.481 2.830
H -2.351 -1.447 1.914

Saddle point (Å), 2.03 eV above the start
C 2.802 1.433 -2.144
C 2.491 0.169 -1.642
O 2.460 -0.110 -0.411
C 0.599 1.029 0.093
N 0.859 2.132 -0.492
C -0.121 0.056 0.634
N 0.402 -1.146 1.113
C -0.244 -2.346 0.587
N -1.481 0.369 0.849
C -2.390 0.123 -0.255
C -2.012 0.026 2.154
H 3.449 2.067 -1.548
H 2.832 1.571 -3.215
H 2.097 -0.573 -2.354
H 1.527 1.950 -1.484
H 1.316 2.821 0.102
H 1.394 -1.157 0.902
H 0.236 -3.216 1.027
H -0.178 -2.420 -0.503
H -1.293 -2.362 0.871
H -3.298 0.707 -0.102
H -2.674 -0.933 -0.351
H -1.927 0.448 -1.184
H -2.920 0.604 2.323
H -1.285 0.280 2.921
H -2.260 -1.038 2.258

Product (Å), 0.45 eV from the start
C 3.486 0.986 -2.117
C 2.712 0.003 -1.304
O 3.032 -0.373 -0.198
C 0.101 1.375 0.101
N 0.666 2.282 -0.527
C -0.522 0.348 0.649
N 0.173 -0.844 0.978
C -0.203 -2.010 0.185
N -1.889 0.494 0.991
C -2.843 0.141 -0.048
C -2.240 -0.059 2.287
H 4.369 1.317 -1.581
H 3.768 0.530 -3.067
H 1.786 -0.379 -1.769
H 2.833 1.832 -2.343
H 1.200 2.908 0.077
H 1.174 -0.698 0.931
H 0.446 -2.840 0.457
H -0.128 -1.842 -0.896
H -1.228 -2.296 0.412
H -3.815 0.563 0.205
H -2.966 -0.944 -0.172
H -2.518 0.566 -0.995
H -3.222 0.319 2.571
H -1.512 0.258 3.029
H -2.276 -1.155 2.292

Changing bonds at start, saddle and product (Å; atoms numbered as listed): O3–C4 1.41, 2.24, 3.43; N5–H15 1.01, 1.21, 2.86; C1–H15 3.91, 1.53, 1.09


N=C(Br)N1CCNS1 → N=C=NCCNSBr

Start (Å)
N -0.176 -2.529 -0.521
C 0.471 -1.789 0.276
Br 1.649 -2.463 1.650
N 0.437 -0.437 0.238
C -0.518 0.223 -0.660
C -0.630 1.670 -0.145
N 0.575 1.973 0.634
S 0.854 0.613 1.575
H 0.029 -3.510 -0.388
H -1.476 -0.297 -0.638
H -0.127 0.174 -1.675
H -0.737 2.385 -0.956
H -1.482 1.761 0.527
H 1.367 2.131 0.020

Saddle point (Å), 1.43 eV above the start
N 0.787 -2.827 -0.785
C 0.402 -1.748 -0.408
Br 1.503 -2.007 2.360
N 0.160 -0.578 -0.093
C -0.719 0.342 -0.789
C -0.733 1.630 0.072
N 0.577 1.756 0.656
S 1.015 0.446 1.594
H 0.437 -3.675 -0.359
H -1.722 -0.072 -0.882
H -0.316 0.553 -1.779
H -0.990 2.493 -0.538
H -1.451 1.519 0.882
H 1.286 2.073 0.005

Product (Å), -0.29 eV from the start
N -0.149 -2.699 -2.293
C 0.054 -1.663 -1.670
Br 0.904 0.138 3.879
N 0.391 -0.603 -1.176
C -0.505 0.512 -0.885
C -0.415 0.858 0.588
N 0.961 1.184 0.929
S 1.313 1.789 2.400
H -0.425 -3.517 -1.768
H -1.537 0.277 -1.147
H -0.177 1.364 -1.479
H -1.036 1.725 0.810
H -0.769 0.017 1.191
H 1.628 0.519 0.557

Bond lengths, start to saddle to product (Å; atoms in order): C2–Br3 1.93, 2.99, 5.90; N4–S8 1.75, 2.15, 4.40; Br3–S8 3.18, 2.62, 2.25